Calculated relative energies of isomers, kcal/mol (gas phase, electronic energies; best shapes found)

isomer,energy
C=C1OC(=O)/C(=C\N)C1N=S,0
C=C1OC(=O)[C@@H](C=N)[C@H]1N=S,12 ± 2
C=C1OC(O)=C(C=N)C1N=S,17 ± 2

isomer,energy
C=C=CC(C)(Br)OCC,0
C#CC(C)(CBr)OCC,6 ± 1
C=C1[C@@H](Br)[C@@]1(C)OCC,13 ± 1

isomer,energy
CC1OC(=O)CC1=O,0
C=CC(=O)CC(=O)O,8 ± 1
C=C(O)CC(=O)C=O,32 ± 1
O=C1C[C@@]2(O)C[C@@H]1O2,36 ± 1
O=C=C1CC(O)(O)C1,43 ± 1

isomer,energy
C=C(F)C(=C)OC,0
C=C=C(F)COC,25 ± 1
COCC1=C(F)C1,47 ± 1

isomer,energy
C=NCC(C)C=N,0
CN1CC(C=N)C1,12 ± 1
CN1CC(=CN)C1,16 ± 1

isomer,energy
CCCNC(=O)C(C)(C)F,0
CC(C)(F)C1(O)CCCN1,11 ± 1
CC(C)(F)C(=O)CCCN,16 ± 1
CC(C)(F)/C(O)=C/CCN,22 ± 1